Calculated reactions, lowest barriers found (gas phase, no zero-point energy; products apart; closed-shell steps only)

# COCC(F)OC(C)=O
- CC(=O)F.COCC=O: Ea = 55.7 ± 0.6 kcal/mol, energy change 16.6 ± 0.6 kcal/mol
- CC(=O)O.CO/C=C/F: Ea = 58.9 ± 0.6 kcal/mol, energy change 21.2 ± 0.6 kcal/mol
- CC(=O)O.CO/C=C\F: Ea = 60.0 ± 0.6 kcal/mol, energy change 21.3 ± 0.6 kcal/mol
- C=C(O)OC(F)COC: Ea = 75.8 ± 0.6 kcal/mol, energy change 25.4 ± 0.6 kcal/mol
- C=C=O.COCC(O)F: Ea = 77.4 ± 0.6 kcal/mol, energy change 34.6 ± 0.6 kcal/mol
- C=C(F)OC(C)=O.CO: Ea = 79.3 ± 0.6 kcal/mol, energy change 20.6 ± 0.6 kcal/mol
- C.CC(=O)OC(F)C=O: Ea = 89.7 ± 2.1 kcal/mol, energy change 4.6 ± 0.6 kcal/mol
- COCC(=O)F.C[C]O: Ea = 100.2 ± 0.6 kcal/mol, energy change 68.5 ± 0.6 kcal/mol

---

# COCCOC=O
- C=COC.O=CO: Ea = 55.5 ± 0.3 kcal/mol, energy change 10.2 ± 0.3 kcal/mol
- COCCO.[C-]#[O+]: Ea = 71.3 ± 0.3 kcal/mol, energy change 10.4 ± 0.3 kcal/mol
- C=O.COCC=O: Ea = 76.2 ± 0.3 kcal/mol, energy change 33.2 ± 0.3 kcal/mol
- COC1OCCO1: Ea = 79.0 ± 0.3 kcal/mol, energy change 5.7 ± 0.3 kcal/mol
- CCOC.O=C=O: Ea = 82.9 ± 0.3 kcal/mol, energy change -20.7 ± 0.3 kcal/mol
- C.O=CCOC=O: Ea = 89.4 ± 2.0 kcal/mol, energy change 0.9 ± 0.3 kcal/mol
- C1COCO1.C=O: Ea = 91.6 ± 0.3 kcal/mol, energy change 29.2 ± 0.3 kcal/mol
- C1COCOCO1: Ea = 100.1 ± 2.0 kcal/mol, energy change 9.8 ± 0.3 kcal/mol
- COCC=O.[CH]O: Ea = 108.0 ± 0.3 kcal/mol, energy change 90.2 ± 0.3 kcal/mol

---

# CCCCOC=O
- C=CCC.O=CO: Ea = 54.1 ± 0.3 kcal/mol, energy change 15.8 ± 0.3 kcal/mol
- CCCCO.[C-]#[O+]: Ea = 72.3 ± 0.3 kcal/mol, energy change 13.3 ± 0.3 kcal/mol
- CCCC.O=C=O: Ea = 81.9 ± 0.3 kcal/mol, energy change -19.1 ± 0.3 kcal/mol
- O=CCCCCO: Ea = 86.5 ± 0.3 kcal/mol, energy change 13.6 ± 0.3 kcal/mol
- C[C@H]1CCO[C@@H]1O: Ea = 86.8 ± 0.3 kcal/mol, energy change 4.0 ± 0.3 kcal/mol
- CC(C=O)CCO: Ea = 92.5 ± 0.3 kcal/mol, energy change 11.5 ± 0.3 kcal/mol
- C=O.CCCC=O: Ea = 96.4 ± 0.3 kcal/mol, energy change 31.5 ± 0.3 kcal/mol

---

# C=CCC(CC#N)OC(C)=O
- C=C/C=C\CC#N.CC(=O)O: Ea = 54.8 ± 0.8 kcal/mol, energy change 15.2 ± 0.8 kcal/mol
- CC(=O)OC1C=C=NCCC1: Ea = 64.9 ± 0.8 kcal/mol, energy change 27.4 ± 0.8 kcal/mol
- C=C1OCCCC(CC#N)O1: Ea = 67.8 ± 0.8 kcal/mol, energy change 18.1 ± 0.8 kcal/mol
- C=C=O.C=CCC(O)CC#N: Ea = 77.5 ± 0.8 kcal/mol, energy change 40.3 ± 0.8 kcal/mol
- C=CCC(=O)CC#N.C[C]O: Ea = 107.5 ± 0.8 kcal/mol, energy change 80.5 ± 0.8 kcal/mol